Partners for OCc1cccs1: lowest calculated barriers found (gas phase, electronic energies; reactants and products apart; closed-shell steps only; ±0.8 kcal/mol)

- methylenetrimethylphosphorane → CP(C)(C)(C)OCc1cccs1 (barrier -3 kcal/mol, reaction energy -23 kcal/mol)
- ozone → OC[C@@]12OOO[C@@H]1C=CS2 (barrier 7 kcal/mol, reaction energy -39 kcal/mol)
- methylborane → CB[C@@H]1C=CS[C@H]1CO (barrier 10 kcal/mol, reaction energy -14 kcal/mol)
- phosphaethene → OC[C@@]12C=C[C@@H](CP1)S2 (barrier 16 kcal/mol, reaction energy -18 kcal/mol)
- performic acid → O=C(/C=C\C=S)CO.O=CO (barrier 20 kcal/mol, reaction energy -40 kcal/mol)
- cyclopentadiene → OC[C@@]12C=C[C@@H](S1)[C@H]1CC=C[C@H]12 (barrier 29 kcal/mol, reaction energy -9 kcal/mol)
- hydroxyborane → OBC1(CO)CC=CS1 (barrier 30 kcal/mol, reaction energy -15 kcal/mol)
- borane → OCC12[BH2-][S+]1CC=C2 (barrier 33 kcal/mol, reaction energy -25 kcal/mol)
- N,N-dimethylvinylamine → CC(OCc1cccs1)N(C)C (barrier 34 kcal/mol, reaction energy -18 kcal/mol)
- formic acid → O=COC1(CO)CC=CS1 (barrier 35 kcal/mol, reaction energy 4 kcal/mol)
- hydrogen cyanide → OC[C@@]12C=C[C@@H](C=N1)S2 (barrier 41 kcal/mol, reaction energy 18 kcal/mol)
- pyridine → OC[C@@]12SC=C[C@@H]1[C@H]1C=C[C@@H]2N=C1 (barrier 42 kcal/mol, reaction energy 12 kcal/mol)
- isoprene → C=C(C)CCC1C=CS/C1=C\O (barrier 44 kcal/mol, reaction energy -7 kcal/mol)
- 1-methoxybutadiene → C/C=C/C(OC)c1csc(CO)c1 (barrier 73 kcal/mol, reaction energy -20 kcal/mol)